Calculated barriers (gas phase, no zero-point energy; closed-shell steps only; from a machine-learned potential, ±0.6 kcal/mol)

CSCC(C)/[CH:1]=C/[OH:2] → CSCC(C)[CH2:1]C=[O:2] ([1,3] hydrogen shift): broken O2–H3; formed C1–H3; barrier 61.5 kcal/mol

C[S:1][CH2:2][CH:3](C)/C=C/O → C[C:3](/C=C/O)=[CH2:2].C[SH:1] (loss of methanethiol): broken S1–C2, C3–H4; formed S1–H4; barrier 69.6 kcal/mol

CSCC(C)/[CH:1]=[CH:2]/[OH:3] → CSCC(C)[C:1]#[CH:2].[OH2:3] (loss of water): broken C1–H4, C2–O3; formed O3–H4; barrier 82.5 kcal/mol